Calculated barriers (electronic energies, gas phase; relative to separate molecules; closed-shell steps only)

reactant: CC[C@@]1(C)[C:1](=S)[C@@H:2]1[CH3:3]
product: CCC(C)([CH:1]=S)[CH:2]=[CH2:3]
bonds: broken C1–C2, C3–H4; formed C1–H4
barrier: 57.1 ± 0.6 kcal/mol

reactant: C(=C(\C([NH2:1])=[O:2])C1CC1)/C1CC1
product: C(=C(\C(=[NH:1])[OH:2])C1CC1)/C1CC1
bonds: broken N1–H3; formed O2–H3
barrier: 51.1 ± 0.8 kcal/mol

reactant: NC(=O)/C(=C/C1CC1)[CH:3]1[CH2:1][CH2:2]1
product: NC(=O)/C(=C/C1CC1)[CH2:3][CH:2]=[CH2:1]
bonds: broken C1–C3, C2–H4; formed C3–H4
barrier: 63.6 ± 2.1 kcal/mol

reactant: NC(=O)/C(=C/[CH:3]1CC1)[CH:2]1C[CH2:1]1
product: NC(=O)/C(C=[C:3]1CC1)=[CH:2]\C[CH3:1]
bonds: broken C1–C2, C3–H4; formed C1–H4
barrier: 67.8 ± 0.8 kcal/mol

reactant: NC(=O)/C(=C/[CH:2]1C[CH2:3]1)[CH:1]1CC1
product: NC(=O)C(/C=[CH:2]/C[CH3:3])=[C:1]1CC1
bonds: broken C1–H4, C2–C3; formed C3–H4
barrier: 68.2 ± 0.8 kcal/mol

reactant: O=[C:2](/[C:1](=C/C1CC1)C1CC1)[NH2:3]
product: C(/C1CC1)=[CH:1]/C1CC1.O=[C:2]=[NH:3]
bonds: broken C1–C2, N3–H4; formed C1–H4
barrier: 75.6 ± 0.8 kcal/mol

reactant: NC(=O)/C(=C/[CH:3]1C[CH2:4]1)[CH:2]1C[CH2:1]1
product: NC(=O)C1=[CH:2]\C[CH2:1][CH2:4]C\[CH:3]=C\1
bonds: broken C1–C2, C3–C4; formed C1–C4
barrier: 86.5 ± 0.8 kcal/mol

reactant: BrC1CC[NH:1]S1.O=c1occ[o:2][c:3]1=O
product: O=C(O/C=C\[OH:2])[C:3](=O)[N:1]1CCC(Br)S1
bonds: broken N1–H4, O2–C3; formed N1–C3, H4–O2
barrier: 35.2 ± 1.1 kcal/mol

reactant: Br[CH:1]1CCNS1.O=c1occo[c:2]1=[O:3]
product: O=C1OC=CO[C@:2]1([C@:1]1(Br)CCNS1)[OH:3]
bonds: broken C1–H4; formed C1–C2, H4–O3
barrier: 57.7 ± 1.0 kcal/mol

reactant: BrC1C[CH2:1][NH:2]S1.O=c1occo[c:4]1=[O:3]
product: O=C1OC=CO[C@:4]12[NH:2]S[C@@H](Br)C[CH2:1][O:3]2
bonds: broken C1–N2; formed C1–O3, N2–C4
barrier: 62.2 ± 1.0 kcal/mol

reactant: Br[CH:1]1CCNS1.O=c1o[cH:2][cH:3]oc1=O
product: O=C1O[CH2:2][C@@H:3]([C@:1]2(Br)CCNS2)OC1=O
bonds: broken C1–H4; formed C1–C3, H4–C2
barrier: 87.5 ± 1.1 kcal/mol

reactant: C[SiH2][C@@:2](CS)([BH2:1])[C@@H:3](C)[F:4]
product: C[SiH2]/[C:2](CS)=[CH:3]/C.[BH2:1][F:4]
bonds: broken B1–C2, C3–F4; formed B1–F4
barrier: 10.5 ± 0.6 kcal/mol

reactant: B[C@:1](CS)([SiH2:2]C)[C@@H:3](C)[F:4]
product: B/[C:1](CS)=[CH:3]\C.C[SiH2:2][F:4]
bonds: broken C1–Si2, C3–F4; formed Si2–F4
barrier: 27.3 ± 0.7 kcal/mol

reactant: B[C@](CS)([SiH2]C)[C@@H:1]([CH3:2])[F:3]
product: BC(CS)([SiH2]C)[CH:1]=[CH2:2].[FH:3]
bonds: broken C1–F3, C2–H4; formed F3–H4
barrier: 59.4 ± 0.6 kcal/mol

reactant: B[C@:1]([SiH2]C)([C@@H](C)F)[CH2:2][SH:3]
product: B[C@H:1]([SiH2]C)[C@@H](C)F.[CH2:2]=[S:3]
bonds: broken C1–C2, S3–H4; formed C1–H4
barrier: 67.6 ± 0.7 kcal/mol

reactant: COC(/C(Cl)=C1/C[NH:2]1)=[CH2:1]
product: CO/C(=C(\Cl)C1=[N:2]C1)[CH3:1]
bonds: broken N2–H3; formed C1–H3
barrier: 34.3 ± 0.6 kcal/mol

reactant: COC(/C(Cl)=C1/[CH2:2][NH:3]1)=[CH2:1]
product: COC1=C(Cl)C(=[CH2:2])[NH:3][CH2:1]1
bonds: broken C2–N3; formed C1–N3
barrier: 38.4 ± 2.1 kcal/mol

reactant: COC(/C(Cl)=[C:2]1/CN1)=[CH2:1]
product: COC1=C(Cl)[C:2]2(CN2)[CH2:1]1
bonds: formed C1–C2
barrier: 42.2 ± 0.7 kcal/mol

reactant: C=[C:1](/C(Cl)=C1/C[NH:3]1)[O:2]C
product: C=[C:1]=C(Cl)C1=[N:3]C1.C[OH:2]
bonds: broken C1–O2, N3–H4; formed O2–H4
barrier: 53.7 ± 0.6 kcal/mol

reactant: C=C(OC)/[C:1](Cl)=[C:2]1/C[NH:3]1
product: C=C(OC)[C@:1]1(Cl)[C@@H:2]2C[N:3]12
bonds: broken N3–H4; formed C1–N3, C2–H4
barrier: 64.3 ± 0.6 kcal/mol

reactant: C=CC/C([CH:3]1[CH2:1][CH2:2]1)=[CH:4]/C(F)(F)F
product: C=CC/C(=[CH:3]/[CH:1]=[CH2:2])[CH2:4]C(F)(F)F
bonds: broken C1–H5, C2–C3; formed C4–H5
barrier: 59.5 ± 2.2 kcal/mol

reactant: C=CC/C(=C/C(F)(F)F)[CH:3]1[CH2:1][CH2:2]1
product: C=CCC(=C/C(F)(F)F)/[CH:3]=[CH:2]/[CH3:1]
bonds: broken C1–C3, C2–H4; formed C1–H4
barrier: 62.0 ± 2.2 kcal/mol

reactant: C=CC/C(=C/[C:2](F)(F)[F:3])[CH:1]1CC1
product: C=CCC(C=[C:2](F)F)=[C:1]1CC1.[FH:3]
bonds: broken C1–H4, C2–F3; formed F3–H4
barrier: 71.3 ± 0.8 kcal/mol

reactant: C=CC/[C:2]([CH:1]1CC1)=[CH:3]/C(F)(F)F
product: C1C[CH2:1]1.C=CC[C:2]#[C:3]C(F)(F)F
bonds: broken C1–C2, C3–H4; formed C1–H4
barrier: 115.1 ± 0.8 kcal/mol